Calculated reactions, lowest barriers found (gas phase, electronic energies; products apart; closed-shell steps only)

Start: CC1=CCCCOC1(C)C

| product | reaction energy (kcal/mol) | barrier (kcal/mol) | kind |
|---|---|---|---|
| C=C(C)/C(C)=C\CCCO | 10.9 ± 0.4 | 67.6 ± 0.4 |  |
| C=CC/C=C(/C)C(C)(C)O | 12.0 ± 0.4 | 73.5 ± 0.4 |  |
| C=CC1(C)CCOC1(C)C | -0.5 ± 0.4 | 79.7 ± 2.0 | [1,3] shift of a group |
| C.CC1=C(C)OCCC=C1 | 13.5 ± 0.4 | 80.9 ± 0.4 | loss of methane |
| CC1=CCC(C)OC1(C)C | -9.9 ± 0.4 | 97.6 ± 0.5 |  |
| C[C@@]12CCCCO[C@]1(C)C2 | 6.2 ± 0.4 | 100.4 ± 0.4 |  |